Computed reactions, easiest found (gas phase, no zero-point energy; relative to the pair in contact; products in contact; machine-learned potential, ±0.6 kcal/mol)

**CC(=O)C[N+](=O)[O-].[Cl-]**

| product | barrier (kcal/mol) | reaction energy (kcal/mol) | kind |
|---|---|---|---|
| CC(=O)CCl.O=N[O-] | 24.7 | 14.8 | substitution at carbon |
| C=[N+]([O-])[O-].CC(=O)Cl | 36.4 | 32.2 | substitution at carbon |
| CC(O)(Cl)C=[N+]([O-])[O-] | 55.2 | 28.3 | addition |

**C=[N+]([O-])[O-].N#CCN=C=N**

| product | barrier (kcal/mol) | reaction energy (kcal/mol) | kind |
|---|---|---|---|
| C=[N+]([O-])O.N#CCN=C=[N-] | 1.1 | -0.1 | hydrogen transfer between molecules |